Calculated reactions, lowest barriers found (gas phase, no zero-point energy; products apart)

reaction, barrier, reaction energy (kcal/mol)
C=C=CC1(C)CSC(Cl)=C=N1 >> C=C=CC(=C)C.N#CC(=S)Cl  11.1 ± 0.9  -9.7 ± 0.8
C=C=CC1(C)CSC(Cl)=C=N1 >> C#CCC1=C(Cl)SCC(C)=N1  21.9 ± 0.8  -37.7 ± 0.8
CC(C[SiH3])N(F)C=S >> CC(C[SiH2]F)N1CS1  42.2 ± 0.6  -72.7 ± 0.6
CC(C[SiH3])N(F)C=S >> C/C=C/[SiH3].F/N=C\S  44.7 ± 0.6  +18.7 ± 0.6
CC(C[SiH3])N(F)C=S >> C=CC[SiH3].F/N=C\S  48.8 ± 0.6  +20.7 ± 0.6
CC(C[SiH3])N(F)C=S >> CC(C[SiH3])N=C=S.F  54.3 ± 2.1  -48.6 ± 0.6
CC(C[SiH3])N(F)C=S >> C/C(C[SiH3])=N\C=S.F  57.3 ± 0.6  -35.4 ± 0.6
CC(C[SiH3])N(F)C=S >> C/C(C[SiH3])=N/C=S.F  58.4 ± 0.6  -36.0 ± 0.6
CC(C[SiH3])N(F)C=S >> CC(C[SiH3])NC(F)=S  60.9 ± 0.6  -55.8 ± 0.6